NCC1CS1 with 5 partners: lowest calculated barriers found (gas phase, electronic energies; relative to the pair in contact; products in contact; ±0.02 eV)

barrier and reaction energy in eV
ammonium → N.[NH3+]CC1CS1   0.04   -0.07
methanethiolate → CSCC([S-])CN   0.38   -0.73
methoxide → COC(CN)C[S-]   0.43   -1.10
nitrite → NCC(C[S-])ON=O   0.78   +0.09
bromide → NCC([S-])CBr   0.84   +0.62